Calculated reaction energies (electronic energies, gas phase; reactants and products apart; closed-shell steps only; ±0.6 kcal/mol)

ONC([CH2:1][B:3](O)O)=[O:2] → ONC(=[CH2:1])[O:2][B:3](O)O ([1,3] shift of a group): broken C1-B3; formed O2-B3; ΔE +4.2 kcal/mol

OB(O)CC(=[O:1])[NH:2]O → OB(O)C/C([OH:1])=[N:2]\O ([1,3] hydrogen shift): broken N2-H3; formed O1-H3; ΔE +9.4 kcal/mol

ON[C:1](CB(O)[OH:3])=[O:2] → ON[C:1]1([OH:2])CB(O)[O:3]1 (rearrangement): broken O3-H4; formed C1-O3, O2-H4; ΔE +32.9 kcal/mol

O=[C:2]([CH2:1]B(O)O)[NH:3]O → O=[C:2]=[N:3]O.OB(O)[CH3:1] (fragmentation): broken C1-C2, N3-H4; formed C1-H4; ΔE +36.3 kcal/mol

* * *

CC[CH:1](CNC)[NH:2][NH2:3] → CC[C:1](CNC)=[NH:2].[NH3:3] (loss of ammonia): broken C1-H4, N2-N3; formed N3-H4; ΔE -17.3 kcal/mol

* * *

CN[C:1]#CO.F[C@H]([C@H]1NO1)[NH2:2] → CN[C@H:1]([C]O)[NH:2][C@H](F)[C@H]1NO1 (addition): broken N2-H3; formed C1-N2, C1-H3; ΔE +0.1 kcal/mol

* * *

ClC(Cl)N[CH:2]=[O:1].O=C(F)N=[NH:3] → O=C(F)/N=[N:3]/[CH:2](NC(Cl)Cl)[OH:1] (addition): broken N3-H4; formed O1-H4, C2-N3; ΔE -4.5 kcal/mol

N=N[C:2](=O)[F:3].O=C[NH:1]C(Cl)Cl → N=N[C:2](=O)[N:1](C=O)C(Cl)Cl.[FH:3] (exchange): broken N1-H4, C2-F3; formed N1-C2, H4-F3; ΔE -4.9 kcal/mol

N=N[C:2](F)=[O:3].O=C[NH:1]C(Cl)Cl → N=N[C:2](F)([N:1](C=O)C(Cl)Cl)[OH:3] (addition): broken N1-H4; formed N1-C2, H4-O3; ΔE -7.4 kcal/mol

* * *

CCC[C:1](C)([NH2:2])[Cl:3] → CCC[C:1](C)=[NH:2].[ClH:3] (loss of hydrogen chloride): broken C1-Cl3, N2-H4; formed Cl3-H4; ΔE +17.3 kcal/mol

CC[CH2:1][C:2](C)(N)[Cl:3] → CC/[CH:1]=[C:2](/C)N.[ClH:3] (loss of hydrogen chloride): broken C1-H4, C2-Cl3; formed Cl3-H4; ΔE +20.4 kcal/mol

C[CH2:1][CH2:2][C:3](C)(N)[Cl:4] → C[CH2:1][C:3](C)(N)[CH2:2][Cl:4] (rearrangement): broken C1-C2, C3-Cl4; formed C1-C3, C2-Cl4; ΔE +5.9 kcal/mol

CCC[C:1]([CH3:2])([NH2:3])[Cl:4] → CCC[C:1](=[CH2:2])[NH2:3].[ClH:4] (loss of hydrogen chloride): broken C1-Cl4, C2-H5, N3-H6; formed N3-H5, Cl4-H6; ΔE +21.1 kcal/mol

CC[CH2:1][C:2](C)(Cl)[NH2:3] → CC/[CH:1]=[C:2](\C)Cl.[NH3:3] (loss of ammonia): broken C1-H4, C2-N3; formed N3-H4; ΔE +21.8 kcal/mol

* * *

CC[C@@H:2](/C=[CH:1]/C)[C@@H:3](OC)[CH3:4] → CC/[CH:2]=C/[CH2:1]C.CO[CH:3]=[CH2:4] (fragmentation): broken C2-C3, C4-H5; formed C1-H5; ΔE +22.7 kcal/mol